Calculated reactions (gas phase, no zero-point energy; relative to separate molecules; closed-shell steps only; from a machine-learned potential)

CNB[C@@]1(F)C[C@H]1C

| product | barrier (kcal/mol) |
|---|---|
| CNB=C(F)C(C)C | 60.3 ± 0.6 |
| CCC/C(F)=B\NC | 60.6 ± 0.6 |
| CCCC(F)=BNC | 60.8 ± 0.6 |
| C/C=C/C(F)BNC | 65.7 ± 0.6 |
| CC/C=C(/F)BNC | 66.6 ± 0.6 |
| CNBC(F)=C(C)C | 67.2 ± 2.1 |
| C=CCC(F)BNC | 67.7 ± 0.6 |
| CNBC1=C(C)C1.F | 67.9 ± 0.6 |
| CNB(F)[C@@H]1C[C@H]1C | 86.2 ± 0.6 |

CC1(C)CCPO1

| product | barrier (kcal/mol) |
|---|---|
| CC(C)CCP=O | 61.0 ± 2.1 |
| C=C(C)CCPO | 64.0 ± 0.5 |
| CC(C)=CCPO | 71.7 ± 0.5 |
| CC(C)(O)CC=P | 77.4 ± 0.5 |
| CC1(O)CCPC1 | 103.2 ± 0.5 |

CCO[C@@H](O)O[C@@H](C)[C@@H](N)O

| product | barrier (kcal/mol) |
|---|---|
| CCOC=O.C[C@H](O)[C@@H](N)O | 43.2 ± 0.8 |
| CCO.C[C@H](OC=O)[C@@H](N)O | 43.9 ± 0.8 |
| CCO[C@@H](O)O[C@@H](C)C=N.O | 58.9 ± 0.8 |
| C=C.C[C@H](OC(O)O)[C@@H](N)O | 70.6 ± 0.8 |
| CCOC(O)O/C(C)=C/O.N | 79.3 ± 0.8 |
| CC.C[C@H](OC(=O)O)[C@@H](N)O | 92.3 ± 0.8 |
| CCC(N)O.CCOC(=O)O | 94.2 ± 2.1 |

CC/C(=C/COC)C(F)CC

| product | barrier (kcal/mol) |
|---|---|
| C=C[C@@H](CC)[C@@H](F)CC.C=O | 49.7 ± 0.8 |
| C=C/C(CC)=C(\F)CC.CO | 69.3 ± 0.8 |
| CC/C=C(\C=C\OC)CC.F | 77.1 ± 0.8 |
| CC.CCC(/C=C/OC)=C\F | 81.9 ± 2.1 |
| C=C/C(=C/C)C(F)CC.CO | 88.1 ± 0.8 |
| CCC1=CC1(F)CC.COC | 121.9 ± 2.1 |

CC(=O)C=C=O.CC[C-]1[S+]2OC12C

| product | barrier (kcal/mol) |
|---|---|
| CC[C-]1[S+]2OC12CC(=O)/C=C(/C)O | 37.8 ± 0.9 |

ClC1CC=CO1

| product | barrier (kcal/mol) |
|---|---|
| Cl.c1ccoc1 | 39.3 ± 0.4 |
| O=C[C@@H]1C[C@H]1Cl | 60.8 ± 2.0 |
| ClC1C=COC1 | 62.5 ± 0.5 |
| O=CC/C=C\Cl | 72.6 ± 0.4 |